Computed activation energies (electronic energies, gas phase; closed-shell steps only; machine-learned potential)

Reactions of NC[C@H](O)[C@@H](O)CC=O
1. C=CO.NCC(O)C=O; barrier 41.4 ± 0.6 kcal/mol
2. N=C[C@H](O)[C@@H](O)CCO; barrier 42.5 ± 0.7 kcal/mol
3. NC[C@@H]1O[C@@H](O)C[C@@H]1O; barrier 45.2 ± 0.6 kcal/mol
4. NC[C@H](O)[C@@H]1C[C@H](O)O1; barrier 59.4 ± 0.6 kcal/mol
5. C=CO.NC/C(O)=C/O; barrier 65.1 ± 0.6 kcal/mol
6. [NH3+]C[C-](O)C(O)CC=O; barrier 73.4 ± 0.6 kcal/mol  ([1,3] hydrogen shift)
7. NC[C@H](O)[C@@H](O)/C=C/O; barrier 76.2 ± 0.7 kcal/mol  ([1,3] hydrogen shift)
8. C[C@H](O)[C@H](CN)OC=O; barrier 88.6 ± 0.6 kcal/mol
9. CN.O=CCC(O)C=O; barrier 95.4 ± 0.6 kcal/mol  (loss of methylamine)


Reactions of C#CCCC(O)C(O)O
1. C#CCCC(O)C=O.O; barrier 44.9 ± 0.4 kcal/mol  (loss of water)
2. C=C1CCC(C(O)O)O1; barrier 61.7 ± 0.4 kcal/mol
3. C=C(O)C(O)O.C=C=C; barrier 63.1 ± 0.4 kcal/mol
4. C#CC/C=C/C(O)O.O; barrier 74.5 ± 0.4 kcal/mol  (loss of water)
5. O[C@H]1CCC=CO[C@@H]1O; barrier 82.5 ± 0.4 kcal/mol
6. C#CCCC=C(O)O.O; barrier 85.1 ± 0.4 kcal/mol  (loss of water)
7. C#CCCCO.O=CO; barrier 89.4 ± 0.4 kcal/mol  (loss of formic acid)


Reactions of CSC[C@H](O)[C@H](O)c1ccco1
1. CSCC=O.O/C=C1/CC=CO1; barrier 49.3 ± 0.8 kcal/mol
2. CS[C@H]1[C@H](O)[C@H](O)[C@@]12C=CCO2; barrier 72.8 ± 0.8 kcal/mol
3. CSC/C(O)=C/c1ccco1.O; barrier 73.3 ± 0.8 kcal/mol  (loss of water)
4. CSCC(O)C=O.c1ccoc1; barrier 83.4 ± 0.9 kcal/mol
5. CSC.O=CC(O)c1ccco1; barrier 85.1 ± 0.8 kcal/mol
6. CSCC=O.OCc1ccco1; barrier 91.0 ± 0.9 kcal/mol


Reactions of CC(=O)N[C@H](O)[C@@H](C)O
1. CC(=N)O.CC(O)C=O; barrier 28.7 ± 0.6 kcal/mol
2. C[C@H]1O[C@@](C)(O)N[C@@H]1O; barrier 48.2 ± 0.6 kcal/mol
3. C/C(O)=N\[C@H](O)[C@@H](C)O; barrier 50.1 ± 0.6 kcal/mol  ([1,3] hydrogen shift)
4. CC(=O)/N=C/C(C)O.O; barrier 55.1 ± 0.6 kcal/mol  (loss of water)
5. CC(=O)/N=C\C(C)O.O; barrier 59.3 ± 0.6 kcal/mol  (loss of water)


Reactions of COCC(O)CO
1. CO/C=C\CO.O; barrier 74.1 ± 0.3 kcal/mol  (loss of water)
2. CO/C=C/CO.O; barrier 74.2 ± 0.3 kcal/mol  (loss of water)
3. C=C(O)COC.O; barrier 77.1 ± 0.3 kcal/mol  (loss of water)
4. CO.O=CCCO; barrier 77.3 ± 0.3 kcal/mol  (loss of methanol)
5. COC/C=C/O.O; barrier 77.7 ± 0.3 kcal/mol  (loss of water)
6. C.O=C(CO)CO; barrier 90.3 ± 0.4 kcal/mol  (loss of methane)
7. COCC(=O)CO.[H][H]; barrier 91.1 ± 0.3 kcal/mol  (loss of hydrogen)
8. COCC(O)C=O.[H][H]; barrier 93.0 ± 0.3 kcal/mol  (loss of hydrogen)
9. COC.O=CCO; barrier 104.9 ± 0.3 kcal/mol
10. C=O.COCCO; barrier 112.1 ± 0.3 kcal/mol  (loss of formaldehyde)


Reactions of CC(C)(C)[C@H](O)[C@@H](O)CB(O)O
1. CB(O)O.CC(C)(C)C(O)C=O; barrier 88.1 ± 0.8 kcal/mol